Isomers by computed energy, eV (gas phase, no zero-point energy; best shapes found; from a machine-learned potential, ±0.03 eV)

isomer,energy
N/C=C1/[C@@H](N)[C@]1(O)OC=O,0.00
N[C@H]1C(O)=C1[C@H](N)OC=O,0.61
N[C@H](OC=O)C1=C([O-])[C@@H]1[NH3+],1.09

isomer,energy
CC(CC(=O)O)C(C)(F)F,0.00
CC(=O)OC(C)C(C)(F)F,0.32
C=C(O)OC(C)C(C)(F)F,1.54